Loss of hydrogen fluoride, calculated (gas phase, no zero-point energy; products apart; closed-shell steps only; from a machine-learned potential, ±0.03 eV)

reaction energy, barrier in eV
CC(F)/C(CC=S)=C(/N)F | C=C/C(CC=S)=C(/N)F.F | 0.54 | 2.18
CC[C@@H](C)[C@@](F)(CC)C(C)C | CCC(=C(C)C)C(C)CC.F | 0.63 | 2.62
C=C(F)/C(=N\C)C(=O)O | C=C=C(N=C)C(=O)O.F | 0.92 | 3.25
CC(C)C(O)(F)CN=O | CC(C)=C(O)CN=O.F | 0.85 | 2.40
CC[C@@H]1OC[Si@H](S)[C@]1(F)S | CC[C@@H]1OC[Si@H](S)C1=S.F | 0.41 | 1.95
O=P(O)(O)OCC(O)F | F.O=CCOP(=O)(O)O | 0.55 | 2.07